Lowest calculated barriers found (electronic energies, gas phase; reactants and products apart; ±0.6 kcal/mol)

**C=NC1SC1=O.CSC(C)(C)S**

| product | barrier (kcal/mol) | reaction energy (kcal/mol) |
|---|---|---|
| C=N[C@@H](S)C(=O)C[C@](C)(S)SC | 52.7 | -19.6 |

**CNC(C)/C(C)=C/O**

| product | barrier (kcal/mol) | reaction energy (kcal/mol) |
|---|---|---|
| C/C=C(\C)CO.C=N | 53.7 | +19.5 |
| C/C=C(/C)CO.C=N | 53.8 | +20.5 |
| CN[C@@H](C)[C@@H](C)C=O | 65.7 | -7.1 |
| CN[C@@H](C)[C@H](C)C=O | 68.0 | -6.8 |
| C/C=C\O.C/C=N/C | 98.8 | +16.4 |
| CNC(C)/C=C(\C)O | 130.2 | -2.3 |

**C=C(O)NC(C)=O**

| product | barrier (kcal/mol) | reaction energy (kcal/mol) |
|---|---|---|
| C=C=O.CC(=N)O | 28.1 | +27.7 |
| CC(=O)NC(C)=O | 33.7 | -17.1 |
| C=C(O)/N=C(\C)O | 47.7 | +13.3 |
| CC(=O)/N=C(/C)O | 57.1 | -9.2 |
| C=C([OH2+])/N=C(/C)[O-] | 62.9 | +60.6 |
| C=C(O)NC(=C)O | 75.8 | +28.2 |

**C=C(N)C1=NC1.CSSC=N**

| product | barrier (kcal/mol) | reaction energy (kcal/mol) |
|---|---|---|
| CSSC1NCC(N)=C2CN21 | 29.1 | -9.8 |
| C=C(N)C1=CN1C(N)SSC | 43.5 | +17.8 |
| CSSC(=N)C/C(N)=C1/CN1 | 45.7 | -19.9 |
| C=C(N)[C@@]1([C@@H](N)SSC)C=N1 | 47.0 | -12.9 |

**CC1OC=NO1.NC1(S)C=N1**

| product | barrier (kcal/mol) | reaction energy (kcal/mol) |
|---|---|---|
| C[C@@H]1ON[C@@H](S[C@@]2(N)C=N2)O1 | 32.7 | -9.1 |
| C[C@@H]1ON[C@@H](N[C@]2(S)C=N2)O1 | 53.1 | -5.7 |

**C=C=CCNF.C=CNCC#N**

| product | barrier (kcal/mol) | reaction energy (kcal/mol) |
|---|---|---|
| C=CNCC(=N)CC#CCNF | 34.1 | -12.1 |